Calculated reactions, lowest barriers found (gas phase, electronic energies; reactants and products apart; closed-shell steps only; from a machine-learned potential, ±0.6 kcal/mol)

reactant: C=C(Cl)C(=S)S.OC1=CCOP1
product: O[C@@]12CC(Cl)=C(S)S[C@@H]1COP2
barrier: 13 kcal/mol
reaction energy: -36 kcal/mol

reactant: C=C(Cl)C(=S)S.OC1=CCOP1
product: C[C@@](Cl)(C(=S)S)[C@H]1COP=C1O
barrier: 14 kcal/mol
reaction energy: -28 kcal/mol

reactant: C=C(Cl)C(=S)S.OC1=CCOP1
product: C=C(Cl)[C@@H](S)S[C@]1(O)C=COP1
barrier: 24 kcal/mol
reaction energy: -14 kcal/mol

reactant: C=C(Cl)C(=S)S.OC1=CCOP1
product: C[C@@](Cl)(C(=S)S)[C@@H]1COPC1=O
barrier: 26 kcal/mol
reaction energy: -34 kcal/mol

reactant: C=C(Cl)C(=S)S.OC1=CCOP1
product: C/C(Cl)=C(\S)SC1COPC1=O
barrier: 44 kcal/mol
reaction energy: -26 kcal/mol


reactant: C/C=C\C(=S)C(C)C
product: C=C/C=C(\S)C(C)C
barrier: 26 kcal/mol
reaction energy: +1 kcal/mol

reactant: C/C=C\C(=S)C(C)C
product: CC(C)C1=CCCS1
barrier: 59 kcal/mol
reaction energy: -16 kcal/mol


reactant: N/C=C(/O)P
product: NC=C=P.O
barrier: 57 kcal/mol
reaction energy: +20 kcal/mol

reactant: N/C=C(/O)P
product: NC=C=O.P
barrier: 58 kcal/mol
reaction energy: +23 kcal/mol

reactant: N/C=C(/O)P
product: NCC(=O)P
barrier: 60 kcal/mol
reaction energy: -8 kcal/mol

reactant: N/C=C(/O)P
product: NCC(O)=P
barrier: 63 kcal/mol
reaction energy: -4 kcal/mol